Calculated barriers for different R in [R]COC(C)=O (electronic energies, gas phase; products apart; closed-shell steps only; lowest routes found)

R = 2-oxopropyl: CC(=O)CCOC(C)=O → CC(=O)CC=O.C[C]O

R,barrier / kcal/mol,reaction energy / kcal/mol
chloro,98.1 ± 0.4,74.5 ± 0.4
acetyl,99.8 ± 0.3,84.3 ± 0.3
cyanomethyl,104.8 ± 0.6,84.2 ± 0.6
2-oxopropyl,105.2 ± 0.4,82.9 ± 0.4
isopropyl,105.9 ± 0.3,81.3 ± 0.3
tert-butyl,105.9 ± 0.4,81.3 ± 0.4
methyl,106.0 ± 0.2,81.1 ± 0.2
hydroxymethyl,106.7 ± 0.3,81.0 ± 0.3
fluoromethyl,107.0 ± 0.5,84.0 ± 0.5